Calculated barriers (gas phase, no zero-point energy; relative to separate molecules; closed-shell steps only)

{"reactant": "C/C(S)=C(\\SN)C(F)CN", "reactions_kcal_mol": [{"product": "CC(=S)C(=S)C(F)CN.N", "barrier": 41.3, "error": 0.7, "type": "loss of ammonia"}, {"product": "C=C(S)C(=S)C(F)CN.N", "barrier": 44.7, "error": 0.7, "type": "loss of ammonia"}, {"product": "C/C(S)=C(/C=C\\N)SN.F", "barrier": 62.0, "error": 0.7, "type": "loss of hydrogen fluoride"}, {"product": "CC(=S)/C(=C\\F)SN.CN", "barrier": 69.2, "error": 0.7, "type": "loss of methylamine"}, {"product": "C.NCC(F)C(=C=S)SN", "barrier": 101.4, "error": 0.7, "type": "loss of methane"}]}

---

{"reactant": "CC1C2=C1CC2.CN(C)CCP", "reactions_kcal_mol": [{"product": "[CH2-][N+](C)(CCP)C12CCC1C2C", "barrier": 22.4, "error": 2.2, "type": "addition"}]}

---

{"reactant": "B[C@](C)(CCl)[C@@H](C)Cl", "reactions_kcal_mol": [{"product": "BCl.C/C=C(\\C)CCl", "barrier": 14.1, "error": 0.6}, {"product": "BCl.C=C(C)C(C)Cl", "barrier": 15.4, "error": 0.6}, {"product": "CB[C@@H](CCl)[C@@H](C)Cl", "barrier": 43.5, "error": 0.6}]}

---

{"reactant": "CN1[SiH2]C1N.CSC1(C)CC1", "reactions_kcal_mol": [{"product": "CS[C@]1(C)C[SiH2][C@H](N)N(C)C1", "barrier": 79.7, "error": 2.1}]}

---

{"reactant": "CC(C)=C(S)N(C)NF", "reactions_kcal_mol": [{"product": "CC(C)=C([S-])[NH+](C)NF", "barrier": 34.5, "error": 0.6, "type": "[1,3] hydrogen shift"}]}

---

{"reactant": "CCC(CC)OCSC(C)=O", "reactions_kcal_mol": [{"product": "C=C=O.CCC(CC)OCS", "barrier": 70.3, "error": 0.8, "type": "loss of ketene"}, {"product": "C=C(O)SCOC(CC)CC", "barrier": 73.3, "error": 0.8, "type": "[1,3] hydrogen shift"}, {"product": "C=O.CCC(CC)OC(C)=S", "barrier": 78.7, "error": 0.8, "type": "loss of formaldehyde"}, {"product": "CCC(C)C=O.CSC(C)=O", "barrier": 96.5, "error": 0.9}]}

---

{"reactant": "CC(C)N(C#CCl)C=O", "reactions_kcal_mol": [{"product": "C=CC.O=CN=C=CCl", "barrier": 54.8, "error": 0.6, "type": "loss of propene"}, {"product": "C[C@H]1C[C@H](Cl)[C]N1C=O", "barrier": 57.2, "error": 0.6}, {"product": "C=CC.O/C=N/C#CCl", "barrier": 57.2, "error": 0.6, "type": "loss of propene"}, {"product": "C=CC.O=CNC#CCl", "barrier": 74.0, "error": 0.6, "type": "loss of propene"}, {"product": "CCC.O=C=NC#CCl", "barrier": 79.3, "error": 0.6}]}

---

{"reactant": "C=C(N)[C@H](NC)[C@@H](N)Cl", "reactions_kcal_mol": [{"product": "C=C(N)C(C=N)NC.Cl", "barrier": 27.3, "error": 0.6, "type": "loss of hydrogen chloride"}, {"product": "CN1[C@H]([C@@H](N)Cl)[C@]1(C)N", "barrier": 62.5, "error": 0.6}, {"product": "C=C(N)/C(=C\\N)NC.Cl", "barrier": 76.4, "error": 0.6, "type": "loss of hydrogen chloride"}, {"product": "CN[C@H]1[C@@H](N)CN[C@H]1Cl", "barrier": 92.3, "error": 2.1}]}

---

{"reactant": "C=CC(N)(F)C(=C)OCC=O", "reactions_kcal_mol": [{"product": "C=CC(=N)C(=C)OCC=O.F", "barrier": 39.7, "error": 0.8, "type": "loss of hydrogen fluoride"}, {"product": "C=CC(N)(F)C(=C)O/C=C/O", "barrier": 75.4, "error": 0.8, "type": "[1,3] hydrogen shift"}, {"product": "C#COCC=O.C/C=C(/N)F", "barrier": 83.3, "error": 0.8}]}

---

{"reactant": "C[C@]1(CF)O[C@]1(O)CO", "reactions_kcal_mol": [{"product": "CC(O)(CF)C(=O)CO", "barrier": 38.5, "error": 0.7}, {"product": "C=O.CC(O)([C]O)CF", "barrier": 56.0, "error": 0.6, "type": "loss of formaldehyde"}, {"product": "CC(CF)OC(=O)CO", "barrier": 65.6, "error": 0.6}]}

---

{"reactant": "C=C(N)[C@H](N)[C@](O)(P)CN", "reactions_kcal_mol": [{"product": "C=C(N)C(N)C(=P)CN.O", "barrier": 52.6, "error": 0.7, "type": "loss of water"}, {"product": "C[C@@]1(N)N[C@@H]1[C@](O)(P)CN", "barrier": 63.3, "error": 0.7}, {"product": "C[C@]1(N)NC[C@@](O)(P)[C@H]1N", "barrier": 65.6, "error": 0.7}, {"product": "CC(=N)[C@H](N)[C@](O)(P)CN", "barrier": 73.3, "error": 0.7, "type": "[1,3] hydrogen shift"}]}

---

{"reactant": "C=NCC(=S)Cl.CBC(C)CC", "reactions_kcal_mol": [{"product": "C=NC[C@](S)(Cl)CC[C@H](C)BC", "barrier": 62.8, "error": 0.8, "type": "addition"}]}